C[Si](C)(Cl)CF with 6 partners: lowest computed barriers found (electronic energies, gas phase; reactants and products apart; closed-shell steps only)

| partner | products | barrier (kcal/mol) | reaction energy (kcal/mol) |
|---|---|---|---|
| borane | BC(F)[Si](C)(C)Cl.[H][H] | 18.0 ± 0.5 | -1.4 ± 0.5 |
| hydroxyborane | C[Si](C)(CF)[OH+][BH2-]Cl | 20.0 ± 0.6 | -1.6 ± 0.6 |
| hydrogen sulfide | C.C[Si](S)(Cl)CF | 51.3 ± 0.5 | -14.4 ± 0.5 |
| methanethiol | CF.CS[Si](C)(C)Cl | 56.2 ± 0.6 | -19.6 ± 0.6 |
| 1-methoxybutadiene | CO/C=C\C(CF)C[Si](C)(C)Cl | 69.3 ± 2.2 | -27.1 ± 0.8 |
| phosphine | C[SiH](C)CF.PCl | 69.4 ± 0.5 | 27.5 ± 0.5 |